Loss of hydrogen fluoride: 6 computed examples (electronic energies, gas phase; products apart; closed-shell steps only; from a machine-learned potential, ±2 kJ/mol)

(barrier, reaction energy; kJ/mol)
C#CC(C)(F)C(C)C | C#CC(C)=C(C)C.F | 253 | +38
CC(F)C(Cl)Cl | CC=C(Cl)Cl.F | 279 | +58
CC1(C)CC1(F)[SiH3] | CC1(C)C=C1[SiH3].F | 290 | +118
C[C@]1([C@H](O)F)CC[C@H]1Cl | C[C@]1(C=O)CC[C@H]1Cl.F | 185 | +45
CB(N=N)C(F)CO | CB(/C=C/O)N=N.F | 255 | +9
CN[C@](C)(F)[C@@H](N)S | CN[C@]1(C)S[C@@H]1N.F | 100 | +53